Easiest reactions found, calculated (gas phase, electronic energies; reactants and products apart; closed-shell steps only; machine-learned potential)

{
  "reactant": "CC/N=C1\\C[C@]2(CO2)S[C@H]1Cl",
  "reactions_kcal_mol": [
    {
      "product": "CC/N=C1\\CC(C[O-])=[S+]C1Cl",
      "barrier": 48,
      "reaction_energy": 38,
      "error": 2,
      "type": "ring opening"
    },
    {
      "product": "CC/N=C1\\C=C(CO)SC1Cl",
      "barrier": 51,
      "reaction_energy": -16,
      "error": 1
    }
  ]
}

{
  "reactant": "C/C=C1\\CC(=O)C(C)N1C",
  "reactions_kcal_mol": [
    {
      "product": "C=CC(=O)C/C(CC)=N/C",
      "barrier": 65,
      "reaction_energy": 14,
      "error": 1
    },
    {
      "product": "CCC1=[N+](C)C(C)=C([O-])C1",
      "barrier": 72,
      "reaction_energy": 17,
      "error": 1,
      "type": "[1,4] hydrogen shift"
    },
    {
      "product": "C/C=C1\\C=C(O)C(C)N1C",
      "barrier": 75,
      "reaction_energy": 8,
      "error": 1,
      "type": "[1,3] hydrogen shift"
    },
    {
      "product": "C=CC(=C)N(C)C(C)C=O",
      "barrier": 94,
      "reaction_energy": 28,
      "error": 1
    }
  ]
}

{
  "reactant": "CN1C=CN1.CP1SC1C#N",
  "reactions_kcal_mol": [
    {
      "product": "CN1N=C[C@H]1C(=N)[C@H]1SP1C",
      "barrier": 30,
      "reaction_energy": -22,
      "error": 1,
      "type": "addition"
    },
    {
      "product": "CN1CC(N=C=C2SP2C)N1",
      "barrier": 39,
      "reaction_energy": 7,
      "error": 1,
      "type": "addition"
    }
  ]
}

{
  "reactant": "ONCCC(S)(CCl)NO",
  "reactions_kcal_mol": [
    {
      "product": "S.[O-]/[NH+]=C(\\CCl)CCNO",
      "barrier": 26,
      "reaction_energy": 15,
      "error": 1,
      "type": "loss of hydrogen sulfide"
    },
    {
      "product": "ONCCC([S-])(CCl)[NH2+]O",
      "barrier": 35,
      "reaction_energy": 12,
      "error": 1,
      "type": "[1,3] hydrogen shift"
    },
    {
      "product": "N=CCC(S)(CCl)NO.O",
      "barrier": 61,
      "reaction_energy": -26,
      "error": 1,
      "type": "loss of water"
    }
  ]
}

{
  "reactant": "C/C=C(\\CCCC)SC",
  "reactions_kcal_mol": [
    {
      "product": "C=C(CC)SC.C=CC",
      "barrier": 59,
      "reaction_energy": 23,
      "error": 1,
      "type": "loss of propene"
    },
    {
      "product": "C=CC(=C)SC.CCC",
      "barrier": 80,
      "reaction_energy": 21,
      "error": 2
    }
  ]
}

{
  "reactant": "CON/C(=C\\N)CN",
  "reactions_kcal_mol": [
    {
      "product": "C=O.N=C(CN)CN",
      "barrier": 21,
      "reaction_energy": -24,
      "error": 1,
      "type": "loss of formaldehyde"
    },
    {
      "product": "CO.N=CC(=N)CN",
      "barrier": 22,
      "reaction_energy": -22,
      "error": 1,
      "type": "loss of methanol"
    },
    {
      "product": "CO/N=C(/C=N)CN.[H][H]",
      "barrier": 64,
      "reaction_energy": 19,
      "error": 1,
      "type": "loss of hydrogen"
    }
  ]
}